Isomers, calculated energies in kcal/mol (gas phase, no zero-point energy; best shapes found; ±0.6 kcal/mol)

isomer,energy
C=NO[C@@H]1C(=O)N(C)[C@@H]1C,0
C=NOC(=C=O)C(C)NC,28
CNC(C)C#COCN=O,68

isomer,energy
Cc1ccc(C2C=CC=NC2)cc1,0
Cc1ccc(N2C=CC=CC2)cc1,3
Cc1ccc([N+]2=CCC=C[CH-]2)cc1,27

isomer,energy
C#CC=C=C=C,0
C#CC1=CC1=C,14
C1=CC#CCC=1,48

isomer,energy
C=CP1COCC(C)=N1,0
C=C/P(=C\[O-])=[NH+]/C(=C)C,1
C=CP1COCC(=C)N1,2
C=C/P=N/C(C)=C\OC,18
C=C1COCP(=CC)=N1,27

isomer,energy
C=[Si](C)/C=C\CC,0
CC/C=C\[SiH]1CC1,2
C/C=C/C=[SiH]\CC,6
C/C=C\C=[SiH]/CC,7

isomer,energy
CC1=NOCC(=O)S1,0
CC1=NOCC(=S)O1,10
C=C1NOCC(=O)S1,14
CC(=S)N1OCC1=O,16
CC1=NOC=C(O)S1,18
CC(=S)NOC=C=O,36

isomer,energy
C=C1CCCOC1(C)C,0
CC(C)=C(C)CCC=O,3
CC(C)=C1CCCOC1,4
C=C(C)C(=C)CCCO,12
C=CCC(=C)C(C)(C)O,12
C#CC(C)(C)OCCC,34
C=C1CC[CH-][OH+]C1(C)C,83

isomer,energy
CN1C(=O)CN[SiH]1C,0
CN1C(O)=CN[SiH]1C,31
CN[SiH](C)NC=C=O,40
[CH2-][SiH]1[NH2+]CC(=O)N1C,49
C/N=[Si](\C)NCC=O,53

isomer,energy
CC(C)[C@@]1(N)NC=C[C@H]1O,0
CC(C)C(N)N/C=C\C=O,5
CC(C)C(=N)C(O)/C=C\N,7
CC(C)[C@]12N[C@H](C[C@H]1O)N2,17
CC(C)[C@]1(N)[C@H](O)[C@@H]1C=N,18

isomer,energy
COC1(C)C=C(C)[SiH2]C1,0
C/C=C1\[SiH2]CC1(C)OC,19
CC#CC(C)(C[SiH3])OC,36